Easiest reactions found, calculated (electronic energies, gas phase; reactants and products apart; closed-shell steps only; machine-learned potential)

reaction, barrier, reaction energy (kcal/mol)
BC(=C)C(C)OCCl >> B/C(C)=C\C.O=CCl  39.4 ± 0.6  2.5 ± 0.6
BC(=C)C(C)OCCl >> B/C(=C\C)CCl.C=O  50.5 ± 0.6  14.1 ± 0.6
BC(=C)C(C)OCCl >> C=CC(C)/[O+]=C\[BH2-]Cl  55.7 ± 0.6  -4.1 ± 0.6
BC(=C)C(C)OCCl >> C=C1BCOC1C.Cl  62.9 ± 0.6  -2.9 ± 0.6
CNC(S)CO.N=c1ccsn1F >> C=NC(S)CO.F.Nc1ccsn1  33.8 ± 2.2  -67.5 ± 0.9
CNC(S)CO.N=c1ccsn1F >> CN[C@H](CO)S[C@@H]1CC(=N)N(F)S1  45.4 ± 2.2  -20.9 ± 0.9
C[C@H]1C[C@](Cl)(N=O)O1 >> C=CC.O=NC(=O)Cl  47.0 ± 0.6  10.8 ± 0.6
C[C@H]1C[C@](Cl)(N=O)O1 >> CC1C=C(N=O)O1.Cl  53.7 ± 2.1  25.7 ± 0.6
CNC1=NC1 >> CNC1=CN1  57.6 ± 0.3  38.3 ± 0.3
CNC1=NC1 >> CN=C=NC  72.0 ± 0.4  -18.2 ± 0.4
CNC1=NC1 >> C/N=C1\CN1  77.0 ± 0.4  5.6 ± 0.3
CNC1=NC1 >> CC1=NN1C  78.7 ± 2.0  21.3 ± 0.3
CNC1=NC1 >> C/N=C1C=N/1.[H][H]  95.1 ± 0.3  46.5 ± 0.3